Calculated relative energies of isomers, kJ/mol (gas phase, no zero-point energy; best shapes found)

CC[C@@H]1C=C[C@H](C)C1 < C=C1CCC(CC)C1 < CC/C=C/C=C(C)C < C=C(C)/C=C/CCC < C=C(C)C/C=C/CC < C=C(C)CC1CCC1
0, 5 ± 1, 43 ± 1, 49 ± 1, 65 ± 1, 87 ± 1

CC1CCC=CC1=O < CCC1=CC=CCO1 < C=C/C=C\C(=O)CC < C/C=C1\C=CCCO1 < C=C/C=C\C(O)=C/C
0, 85 ± 1, 86 ± 1, 90 ± 1, 133 ± 1

C[C@@H]1OC=C(N)[C@@H](Br)C1=S < C[C@@H]1OCC(=N)[C@@H](Br)C1=S < C[C@@H]1OC=C(N)[C@@]2(Br)S[C@@H]12 < C[C@@H]1OC=C([NH-])[C@@H](Br)C1=[SH+]
0, 7 ± 3, 13 ± 3, 177 ± 9

N[C@@H]1CC[C@H](C=O)C1 < NC1CC=COCC1 < C=CC(N)CCC=O < C1C[C@@H]2C[C@H](CO1)N2 < C/C=C\OCCC=N < C=CCOCCC=N < N[C@@]12CCOC[C@H]1C2 < [NH3+]C1[CH-]COC=CC1
0, 65 ± 2, 70 ± 2, 105 ± 2, 114 ± 2, 140 ± 2, 233 ± 2, 344 ± 2

C[C@@H]1NCN(C)C(=N)[C@H]1C < CC1=C(N)N(C)CNC1C < CC1=C([NH-])[NH+](C)CNC1C
0, 34 ± 3, 186 ± 3

C=C1OCN/C1=C\NC < CN=C=C=C(C)OCN < C=C(C#CNC)OCN < C/N=C\C1=C(OCN)C1 < C=C1[C-]=C(NC)[NH2+]CO1
0, 97 ± 3, 133 ± 3, 199 ± 3, 269 ± 3